Easiest reactions found, calculated (gas phase, electronic energies; reactants and products apart; closed-shell steps only)

Reactions of C1=CCC=C1.CC(Cl)OC(F)(F)F
  C[C@](Cl)(OC(F)(F)F)[C@@H]1C=CCC1   Ea = 54.4 ± 0.9 kcal/mol, ΔE -20.7 ± 0.9 kcal/mol
  FC(F)(F)O[C@H](Cl)C[C@H]1C=CCC1   Ea = 56.0 ± 0.9 kcal/mol, ΔE -18.5 ± 0.9 kcal/mol
  FC(F)(F)O[C@H](Cl)C[C@@H]1C=CCC1   Ea = 57.8 ± 0.9 kcal/mol, ΔE -18.7 ± 0.9 kcal/mol
  C[C@H](OC(F)(F)F)[C@H]1C=C[C@@H](Cl)C1   Ea = 64.7 ± 2.2 kcal/mol, ΔE -23.6 ± 0.9 kcal/mol


Reactions of C#CC(=N)SSC=C
  C#CC(=S)NCC=S   Ea = 31.8 ± 0.6 kcal/mol, ΔE -1.3 ± 0.6 kcal/mol
  [NH-]C1=C=CCC=[S+]S1   Ea = 37.5 ± 2.1 kcal/mol, ΔE 36.1 ± 2.1 kcal/mol
  C#CC(N)=S.C=C=S   Ea = 47.1 ± 0.6 kcal/mol, ΔE 17.4 ± 0.6 kcal/mol
  C#CC#N.CC=S=S   Ea = 57.4 ± 0.7 kcal/mol, ΔE 14.3 ± 0.6 kcal/mol
  C#CC(=N)SCC=S   Ea = 58.0 ± 2.1 kcal/mol, ΔE 3.2 ± 0.6 kcal/mol


Reactions of C[C@H]1CCN(S)C[C@@H]1Cl
  CC1=CCN(S)CC1.Cl   Ea = 59.9 ± 0.6 kcal/mol, ΔE 18.9 ± 0.6 kcal/mol
  CC1C=CN(S)CC1.Cl   Ea = 63.5 ± 0.6 kcal/mol, ΔE 17.1 ± 0.6 kcal/mol


Reactions of C#CC(N)(CS)SC
  C=C=C(N)CS.C=S   Ea = 41.5 ± 0.6 kcal/mol, ΔE 21.7 ± 0.6 kcal/mol
  C=C=C(N)SC.C=S   Ea = 44.0 ± 0.6 kcal/mol, ΔE 24.3 ± 0.6 kcal/mol
  C#CC(=N)CS.CS   Ea = 44.5 ± 0.6 kcal/mol, ΔE 16.4 ± 0.6 kcal/mol
  CSC1=C(N)CSC1   Ea = 58.1 ± 0.6 kcal/mol, ΔE -41.0 ± 0.6 kcal/mol
  C=C1SCC1(N)SC   Ea = 67.5 ± 2.1 kcal/mol, ΔE -20.8 ± 0.6 kcal/mol
  C#CC(N)SC.C=S   Ea = 94.7 ± 0.6 kcal/mol, ΔE 29.7 ± 0.6 kcal/mol


Reactions of C=CO.CCC(C)Cl
  CCC(C)CC=O.Cl   Ea = 54.2 ± 0.6 kcal/mol, ΔE -11.0 ± 0.6 kcal/mol
  CC[C@](C)(Cl)[C@@H](C)O   Ea = 83.9 ± 0.6 kcal/mol, ΔE -24.7 ± 0.6 kcal/mol
  CC[C@](C)(Cl)[C@H](C)O   Ea = 84.9 ± 0.6 kcal/mol, ΔE -23.2 ± 0.6 kcal/mol
  C[C@H]([C@@H](C)O)[C@@H](C)Cl   Ea = 88.1 ± 0.6 kcal/mol, ΔE -22.9 ± 0.6 kcal/mol


Reactions of C=C/C=C/OC.COCCCl
  C/C=C\C(COCCCl)OC   Ea = 56.5 ± 0.8 kcal/mol, ΔE -18.2 ± 0.8 kcal/mol
  COC/C=C\CCOCCCl   Ea = 60.9 ± 2.1 kcal/mol, ΔE -15.6 ± 0.8 kcal/mol
  COC/C=C\CC(Cl)COC   Ea = 60.9 ± 0.8 kcal/mol, ΔE -17.6 ± 0.8 kcal/mol
  CO/C=C/CCC(Cl)COC   Ea = 85.8 ± 0.8 kcal/mol, ΔE -20.0 ± 0.8 kcal/mol


Reactions of CN(C)C1=CNCO1
  C=[NH+]/C=C(\[O-])N(C)C   Ea = 20.1 ± 0.6 kcal/mol, ΔE -1.2 ± 0.6 kcal/mol
  CN(C)C1[CH-][NH+]=CO1   Ea = 68.6 ± 0.6 kcal/mol, ΔE 32.7 ± 0.6 kcal/mol
  C=NCC(=O)N(C)C   Ea = 68.8 ± 0.6 kcal/mol, ΔE -16.2 ± 0.6 kcal/mol


Reactions of C=CC(=C)OC.CC(Cl)P(C)C
  CO/C(C)=C/CCP(C)C(C)Cl   Ea = 56.2 ± 2.2 kcal/mol, ΔE -19.0 ± 0.8 kcal/mol
  C=C(CCC(C)(Cl)P(C)C)OC   Ea = 80.1 ± 0.9 kcal/mol, ΔE -21.9 ± 0.8 kcal/mol
  C=C[C@H](CC[C@@H](Cl)P(C)C)OC   Ea = 95.8 ± 0.8 kcal/mol, ΔE -14.3 ± 0.8 kcal/mol


Reactions of C=C/C=C/OC.ClCCC1CC1
  C/C=C\[C@H](OC)[C@H]1C[C@H]1CCCl   Ea = 58.5 ± 0.8 kcal/mol, ΔE -18.0 ± 0.8 kcal/mol


Reactions of N#CC1=C2SCN2O1
  N#CC(=O)C1=NCS1   Ea = 8.5 ± 0.6 kcal/mol, ΔE -77.8 ± 0.6 kcal/mol
  C=NOC(=C=S)C#N   Ea = 26.8 ± 0.6 kcal/mol, ΔE -28.8 ± 0.6 kcal/mol


Reactions of CC(O)(O)C(C)(C)C1(N)CC1
  CC(=O)C(C)(C)C1(N)CC1.O   Ea = 46.8 ± 0.8 kcal/mol, ΔE 8.7 ± 0.8 kcal/mol
  C=C(O)C(C)(C)C1(N)CC1.O   Ea = 70.6 ± 0.8 kcal/mol, ΔE 18.2 ± 0.8 kcal/mol
  C.CC(C)(C(=O)O)C1(N)CC1   Ea = 82.5 ± 0.8 kcal/mol, ΔE -3.0 ± 0.8 kcal/mol
  CC(C)C(C)(O)O.N=C1CC1   Ea = 111.7 ± 0.8 kcal/mol, ΔE 32.6 ± 0.8 kcal/mol
  CC(C)C(C)(O)O.NC1=CC1   Ea = 122.2 ± 0.8 kcal/mol, ΔE 45.7 ± 0.8 kcal/mol


Reactions of CN=C=C(C)C(C)(C)N
  C=C(C)N.CC#CNC   Ea = 60.5 ± 0.6 kcal/mol, ΔE 33.5 ± 0.6 kcal/mol
  C/N=C/C1(C)NC1(C)C   Ea = 62.2 ± 2.1 kcal/mol, ΔE -0.5 ± 0.6 kcal/mol
  C/N=C1\NC(C)(C)C1C   Ea = 70.3 ± 0.6 kcal/mol, ΔE -12.9 ± 0.6 kcal/mol
  C/N=C(C)\C(C)=C(/C)N   Ea = 74.5 ± 0.6 kcal/mol, ΔE -13.6 ± 0.6 kcal/mol